Computed activation energies (gas phase, electronic energies; relative to separate molecules; closed-shell steps only; ±0.7 kcal/mol)

reaction, barrier (kcal/mol)
C=CC(S)=C=O.COC(F)(Cl)Cl>>C/C=C(/S)C(=O)COC(F)(Cl)Cl  54.3
C=CC(S)=C=O.COC(F)(Cl)Cl>>CC(COC(F)(Cl)Cl)C(S)=C=O  80.2
C[C@H](O)C[C@](C)(N)[SiH2]O>>C[C@@H](C[C@H](C)N)O[SiH2]O  58.3
C[C@H](O)C[C@](C)(N)[SiH2]O>>C[C@@H](C[C@H](C)O)[Si@@H](N)O  64.0
C[C@H](O)C[C@](C)(N)[SiH2]O>>C=C(CC(C)O)[SiH2]O.N  71.5
C[C@H](O)C[C@](C)(N)[SiH2]O>>C[C@@H](C[C@H](C)N)[OH+][SiH2][O-]  82.4
C[C@H](O)C[C@](C)(N)[SiH2]O>>CC(C)(N)[SiH2]O.CC=O  92.0
CS[C@](N)(C#N)[C@H](C)C=S>>C/C=C\S.CSC(=N)C#N  32.1
CS[C@](N)(C#N)[C@H](C)C=S>>CSC(N)(C#N)/C(C)=C/S  61.1
CS[C@](N)(C#N)[C@H](C)C=S>>C=CC=S.CSC(N)=C=N  62.8